[1,3] hydrogen shift, calculated reaction energy (electronic energies, gas phase; closed-shell steps only; machine-learned potential)

reaction energy in kcal/mol
C=CC1=C=CC=C1Cl → C=C=C1C=CC=C1Cl: -53 ± 2
C#C/N=C(/NC)OC → C#CN/C(=N/C)OC: 9 ± 1
CC=C=CCN=O → CC=C=C/C=N/O: -20 ± 1
C[C@@H]1C[C@@]12SNCC2=S → C[C@@H]1C[C@@]12SNC=C2S: 6 ± 1
CC(C)C(C)(N)CBr → CC(C)C(C)([NH3+])[CH-]Br: 62 ± 1
CNC1(O)[SiH2]CC(N)=CS1 → CNC1(O)[SiH2]C=C([NH3+])[CH-]S1: 49 ± 1